Easiest reactions found, calculated (gas phase, electronic energies; machine-learned potential, ±3 kJ/mol)

From C#CC1(C=N)CN(C)CO1

| product | reaction energy (kJ/mol) | barrier (kJ/mol) | kind |
|---|---|---|---|
| C=C=C(C=N)CN(C)C=O | -116 | 183 |  |
| C#CC(=C=N)CN(C)CO | 48 | 321 |  |


From C=C(C)/C(C=C(C)C)=C\Br

| product | reaction energy (kJ/mol) | barrier (kJ/mol) | kind |
|---|---|---|---|
| CC(C)=CC1=C(C)CC1Br | -8 | 184 | ring closure (ring of 4) |
| C=C(C)/C=C(/CBr)C(=C)C | -1 | 283 | [1,5] hydrogen shift |